Computed reactions, easiest found (gas phase, no zero-point energy; reactants and products apart; closed-shell steps only; ±2 kJ/mol)

product, barrier, reaction energy (kJ/mol)

**CC/N=C(\C)N(C)N**
C=N/C(C)=N/CC.N	274	-16
C=C([N-]CC)[NH+](C)N	290	178
C.CC/N=[C-]/[N+](C)=N	368	240


**NC(=O)/C=C/O**
NC1=CC(O)O1	186	143
N=C(O)/C=C/O	186	46
NC(=O)CC=O	246	-24
NC(O)=C=CO	266	166
N/C(O)=C\C=O	283	8
C=CO.N=C=O	303	79


**CC(C)=C=C(C)OCN**
C=N.CC(=O)C=C(C)C	154	-21
C=N.CC(C)=C=C(C)O	200	85
CC#CC(C)C.NC=O	210	-23
CC1=C(C(C)C)NCO1	255	-90
CC#CC(C)(C)OCN	280	15
CC1=CC(C)(C)NCO1	302	-121
C=C=C=C(C)C.NCO	352	119


**CO/C=C/O.[SiH4]**
CO/C=C/O[SiH3].[H][H]	162	-67
COCC(O)[SiH3]	238	-112
C=COC.O[SiH3]	239	-177
C=CO.CO[SiH3]	241	-163
C.O/C=C/O[SiH3]	280	-175